Computed reactions and barriers (gas phase, electronic energies; products apart, ions in contact; from a machine-learned potential)

reactant: C=CC(=[O:1])[C@H:2](CO)[C@@H:3](C)[NH2:4]
product: C=C/C([OH:1])=[CH:2]/CO.C[CH:3]=[NH:4]
bonds: broken C2–C3, N4–H5; formed O1–H5
barrier: 42.0 ± 0.7 kcal/mol
reaction energy: 23.4 ± 0.7 kcal/mol

reactant: C[C@H]([C@@H](CO)C(=O)[CH:2]=[CH2:1])[NH2:3]
product: C[C@@H]1[C@@H](CO)C(=O)[C@@H:2]([CH3:1])[NH:3]1
bonds: broken N3–H4; formed C1–H4, C2–N3
barrier: 54.0 ± 0.7 kcal/mol
reaction energy: -16.5 ± 0.7 kcal/mol

reactant: C=CC(=O)[C@H](CO)[C@@H:1]([CH3:2])[NH2:3]
product: C=CC(=O)C(CO)[CH:1]=[CH2:2].[NH3:3]
bonds: broken C1–N3, C2–H4; formed N3–H4
barrier: 72.5 ± 0.7 kcal/mol
reaction energy: 15.4 ± 0.7 kcal/mol

reactant: C[C@@H](N)[C@@H](C[OH:3])C(=O)[CH:2]=[CH2:1]
product: C[C@@H](N)[C@H]1C[O:3][C@@H:2]([CH3:1])C1=O
bonds: broken O3–H4; formed C1–H4, C2–O3
barrier: 75.2 ± 0.7 kcal/mol
reaction energy: -13.0 ± 0.7 kcal/mol

reactant: C=CC(=O)[C@@H:1]([C@@H](C)N)[CH2:2][OH:3]
product: C=CC(=O)[CH2:1]C(C)N.[CH2:2]=[O:3]
bonds: broken C1–C2, O3–H4; formed C1–H4
barrier: 92.6 ± 0.7 kcal/mol
reaction energy: 17.0 ± 0.7 kcal/mol

reactant: CCC/C(=C/N=[CH:1]\C)[S:2][NH2:3]
product: CCCC(/C=N\[CH:1](C)[NH2:3])=[S:2]
bonds: broken S2–N3; formed C1–N3
barrier: 33.7 ± 0.7 kcal/mol
reaction energy: -4.6 ± 0.7 kcal/mol

reactant: CCC/[C:2](=C/N=C\[CH3:1])SN
product: CCC[CH:2](/C=N\C=[CH2:1])SN
bonds: broken C1–H3; formed C2–H3
barrier: 46.5 ± 0.7 kcal/mol
reaction energy: 3.9 ± 0.7 kcal/mol

reactant: C/[CH:1]=N\C=[C:2](\CC[CH3:3])SN
product: C[C@@H:1]1N=C[C@@H:2](SN)CC[CH2:3]1
bonds: broken C3–H4; formed C1–C3, C2–H4
barrier: 82.4 ± 0.7 kcal/mol
reaction energy: -11.4 ± 0.7 kcal/mol

reactant: C=C(C)[O:1][O:2]/C=C\N
product: C=C(C)[O-:1].[NH2+]=CC=[O:2]
bonds: broken O1–O2
barrier: 1.3 ± 0.6 kcal/mol
reaction energy: -27.2 ± 2.1 kcal/mol

reactant: O=[C:1]1[CH2:2]C(F)=C=[N:3]1
product: FC(C#[N:3])=[CH2:2].[O+]#[C-:1]
bonds: broken C1–C2, C1–N3
barrier: 7.1 ± 2.1 kcal/mol
reaction energy: -57.0 ± 2.1 kcal/mol

reactant: O=[C:1]1[CH2:2][C:3](F)=C=[N:4]1
product: O=[C:1]=[CH:2][CH:3](F)C#[N:4]
bonds: broken C1–N4, C2–H5; formed C3–H5
barrier: 47.0 ± 2.1 kcal/mol
reaction energy: -55.6 ± 2.1 kcal/mol

reactant: F[C:3]1=C=NC(=[O:1])[CH2:2]1
product: F[C:3]#C/N=C1/[O:1][CH2:2]1
bonds: broken C2–C3; formed O1–C2
barrier: 49.2 ± 2.1 kcal/mol
reaction energy: 21.9 ± 2.1 kcal/mol

reactant: FC1=C=NC(=[O:1])[CH2:2]1
product: FC1=C=NC([OH:1])=[CH:2]1
bonds: broken C2–H3; formed O1–H3
barrier: 69.2 ± 2.1 kcal/mol
reaction energy: 4.3 ± 2.1 kcal/mol

reactant: C#CC(=S)C1=[CH:1]CN([SH:2])S1
product: C#CC(=S)C1=[S+]N([S-:2])C[CH2:1]1
bonds: broken S2–H3; formed C1–H3
barrier: 33.2 ± 2.1 kcal/mol
reaction energy: 9.1 ± 2.1 kcal/mol

reactant: C#CC(C1=[CH:2][CH2:3][N:4](S)[S:5]1)=[S:1]
product: C#CC1=C([CH2:2]/[CH:3]=[N:4]/S)[S:5][S:1]1
bonds: broken C3–H6, N4–S5; formed S1–S5, C2–H6
barrier: 44.0 ± 0.7 kcal/mol
reaction energy: -8.8 ± 0.7 kcal/mol

reactant: SN1S[C:3](C(C#[CH:1])=[S:2])=C[CH2:4]1
product: SN1S[C:3]2(C=[CH:4]1)C(=C=[CH2:1])[S:2]2
bonds: broken C4–H5; formed C1–H5, S2–C3
barrier: 60.8 ± 0.7 kcal/mol
reaction energy: 7.1 ± 0.7 kcal/mol

reactant: C#CC(=S)C1=[CH:1][CH2:2][N:3](S)[S:4]1
product: C#CC(=S)C([CH2:1]/[CH:2]=[N:3]/S)=[S:4]
bonds: broken C2–H5, N3–S4; formed C1–H5
barrier: 62.5 ± 2.1 kcal/mol
reaction energy: 2.8 ± 0.7 kcal/mol

reactant: COC(Cl)C[N:1](C[SH:3])[F:2]
product: COC(Cl)C[N:1]1C[S:3]1.[FH:2]
bonds: broken N1–F2, S3–H4; formed N1–S3, F2–H4
barrier: 36.5 ± 0.6 kcal/mol
reaction energy: -17.5 ± 0.6 kcal/mol

reactant: COC(Cl)C[N:1](F)C[SH:2]
product: COC(Cl)C[NH+:1](F)C[S-:2]
bonds: broken S2–H3; formed N1–H3
barrier: 36.8 ± 0.7 kcal/mol
reaction energy: 26.5 ± 0.6 kcal/mol

reactant: COC(Cl)[CH2:1][N:2](CS)[F:3]
product: COC(Cl)/[CH:1]=[N:2]/CS.[FH:3]
bonds: broken C1–H4, N2–F3; formed F3–H4
barrier: 47.0 ± 0.7 kcal/mol
reaction energy: -32.1 ± 0.6 kcal/mol

reactant: CO[CH:1]([Cl:2])[CH2:3]N(F)CS
product: CO/[CH:1]=[CH:3]/N(F)CS.[ClH:2]
bonds: broken C1–Cl2, C3–H4; formed Cl2–H4
barrier: 48.2 ± 0.7 kcal/mol
reaction energy: 19.3 ± 0.6 kcal/mol

reactant: COC(Cl)C[N:1]([F:2])[CH2:3]S
product: COC(Cl)C/[N:1]=[CH:3]\S.[FH:2]
bonds: broken N1–F2, C3–H4; formed F2–H4
barrier: 48.8 ± 0.6 kcal/mol
reaction energy: -37.5 ± 0.6 kcal/mol

reactant: COC(Cl)C[N:1]([F:2])[CH2:3]S
product: COC(Cl)C/[N:1]=[CH:3]/S.[FH:2]
bonds: broken N1–F2, C3–H4; formed F2–H4
barrier: 50.5 ± 0.6 kcal/mol
reaction energy: -37.8 ± 0.6 kcal/mol

reactant: CC[N:3]([P:2](Cl)/C=[CH:1]\C)[NH2:4]
product: CC[N:3]=[NH:4].C[CH2:1]/C=[P:2]\Cl
bonds: broken P2–N3, N4–H5; formed C1–H5
barrier: 38.7 ± 0.6 kcal/mol
reaction energy: 26.2 ± 0.6 kcal/mol

reactant: CCN(N)[P:2](/C=C\[CH3:1])[Cl:3]
product: CCN(N)/[P:2]=C/C=[CH2:1].[ClH:3]
bonds: broken C1–H4, P2–Cl3; formed Cl3–H4
barrier: 48.2 ± 0.6 kcal/mol
reaction energy: 37.5 ± 0.6 kcal/mol

reactant: CCN(P(Cl)/[CH:2]=[CH:1]\C)[NH2:3]
product: CCN1P(Cl)[CH:2]([CH2:1]C)[NH:3]1
bonds: broken N3–H4; formed C1–H4, C2–N3
barrier: 88.5 ± 0.7 kcal/mol
reaction energy: 1.9 ± 0.6 kcal/mol

reactant: C[CH:2]1CCCON1[BH2:1]
product: C[C:2]1=[N+]([BH3-:1])OCCC1
bonds: broken C2–H3; formed B1–H3
barrier: 53.3 ± 0.6 kcal/mol
reaction energy: 24.5 ± 0.6 kcal/mol

reactant: CC1CCC[O:3][N:2]1[BH2:1]
product: CC(CCC[OH:3])[N:2]=[BH:1]
bonds: broken B1–H4, N2–O3; formed O3–H4
barrier: 66.2 ± 2.1 kcal/mol
reaction energy: -20.3 ± 0.6 kcal/mol

reactant: BN1C(C)C[CH2:3][CH2:2][O:1]1
product: BN(C(C)C[CH:3]=[CH2:2])[OH:1]
bonds: broken O1–C2, C3–H4; formed O1–H4
barrier: 80.5 ± 0.6 kcal/mol
reaction energy: 14.3 ± 0.6 kcal/mol

reactant: B[N:1]1[O:2]CCC[CH:3]1[CH3:4]
product: B[N:1]([CH:3]1CCC[O:2]1)[CH3:4]
bonds: broken N1–O2, C3–C4; formed N1–C4, O2–C3
barrier: 95.7 ± 0.6 kcal/mol
reaction energy: -26.4 ± 0.6 kcal/mol

reactant: B[N:1]1OCCC[CH:2]1[CH3:3]
product: B[NH:1]OCCC[CH:2]=[CH2:3]
bonds: broken N1–C2, C3–H4; formed N1–H4
barrier: 95.9 ± 0.6 kcal/mol
reaction energy: 21.2 ± 0.6 kcal/mol

reactant: B[N:1]1C(C)[CH2:5][CH2:4][CH2:3][O:2]1
product: B[NH:1]C(C)[CH:5]=[CH2:4].[O:2]=[CH2:3]
bonds: broken N1–O2, C3–C4, C5–H6; formed N1–H6
barrier: 100.8 ± 2.1 kcal/mol
reaction energy: -0.2 ± 0.6 kcal/mol